Isomers by computed energy, kcal/mol (electronic energies, gas phase; best shapes found; machine-learned potential)

isomer,energy
CPNC(F)=S,0
CP(=[NH2+])=C(F)[S-],4 ± 1
CP/N=C(\F)S,11 ± 1
CP1NC1(F)S,24 ± 1
CP1[NH2+]C1(F)[S-],40 ± 1

isomer,energy
C/C(=N/O)c1ccccc1,0
C/C(=[NH+]/[O-])c1ccccc1,7 ± 1
C=C(NO)c1ccccc1,12 ± 1
CC1=NOC2CC=CC=C12,18 ± 1
C/C(N=O)=C1\C=CC=CC1,41 ± 2

isomer,energy
CC/C(CF)=N\O,0
CC/C(=C\F)NO,16 ± 1
CCC(CF)N=O,17 ± 1

isomer,energy
CC(=O)SC/N=C\Cl,0
CC(=O)SC/N=C/Cl,0
C=C1OC(Cl)NCS1,13 ± 1
C=NC(Cl)OC(C)=S,17 ± 1
C=NC(Cl)OC(=C)S,32 ± 1